Calculated reactions, lowest barriers found (gas phase, electronic energies; machine-learned potential, ±0.02 eV)

product, reaction energy, barrier (eV)

# C=C(C)C(=C)C[SiH3]
C=C(C)C1(C)C[SiH2]1	0.50	2.25
C=C1C[SiH2]CC1C	-0.83	2.60